Computed barriers and reaction energies (electronic energies, gas phase; reactants and products apart; from a machine-learned potential)

C/C(=C1/[C@H:2](N)[C@@:3]1(C)Cl)[OH:1] → CC(/C([CH2:2]N)=[C:3](/C)Cl)=[O:1] (rearrangement): broken O1–H4, C2–C3; formed C2–H4; ΔE -23.5 ± 0.6 kcal/mol, activation energy 35.1 ± 2.1 kcal/mol

C[C@:2]1([Cl:3])/C(=C(/O)[CH3:1])[C@@H]1N → C[C:2]1=C(C(O)=[CH2:1])C1N.[ClH:3] (loss of hydrogen chloride): broken C1–H4, C2–Cl3; formed Cl3–H4; ΔE 28.0 ± 0.6 kcal/mol, activation energy 45.9 ± 0.7 kcal/mol

C/[C:1](O)=C1/[C@H](N)[C@@:2]1(C)[Cl:3] → C[C@:1](O)(C1=[C:2](C)[C@H]1N)[Cl:3] ([1,3] shift of a group): broken C2–Cl3; formed C1–Cl3; ΔE 11.2 ± 0.6 kcal/mol, activation energy 47.0 ± 0.6 kcal/mol

* * *

CC[C@@H](C([NH2:1])=[O:2])[C@@H](C)[C@H](C)F → CC[C@@H](C(=[NH:1])[OH:2])[C@@H](C)[C@H](C)F ([1,3] hydrogen shift): broken N1–H3; formed O2–H3; ΔE 11.3 ± 0.8 kcal/mol, activation energy 48.1 ± 0.8 kcal/mol

CC[C@@H:1](C(N)=[O:2])[C@@H](C)[C@H](C)F → CC/[C:1](=C(/N)[OH:2])[C@@H](C)[C@H](C)F ([1,3] hydrogen shift): broken C1–H3; formed O2–H3; ΔE 23.8 ± 0.8 kcal/mol, activation energy 68.7 ± 0.8 kcal/mol

CC[C@H:1]([C@@H](C)[C@H](C)F)[C:2](=O)[NH2:3] → CC[C:1]([C@@H](C)[C@H](C)F)=[C:2]=O.[NH3:3] (loss of ammonia): broken C1–H4, C2–N3; formed N3–H4; ΔE 37.3 ± 0.8 kcal/mol, activation energy 80.2 ± 0.8 kcal/mol

CC[C@H:1]([C@@H](C)[C@H](C)F)[C:2](=O)[NH2:3] → CC[CH2:1][C@@H](C)[C@H](C)F.O=[C:2]=[NH:3] (loss of isocyanic acid): broken C1–C2, N3–H4; formed C1–H4; ΔE 16.6 ± 0.8 kcal/mol, activation energy 90.5 ± 0.8 kcal/mol

* * *

C=[C:3]=[CH:4]N.C[C:1]#[C:2]/C=C/N → C=[C:3]1[C:1](C)=[C:2](/C=C/N)[CH:4]1N ([2+2] cycloaddition): formed C1–C3, C2–C4; ΔE -49.8 ± 0.7 kcal/mol, activation energy 23.4 ± 0.7 kcal/mol

C=[C:3]=[CH:4]N.CC#C/[CH:1]=C/[NH2:2] → C=[CH:3][C@H:4](N)[C@@H:1](C#CC)C=[NH:2] (addition): broken N2–H5; formed C1–C4, H5–C3; ΔE -31.8 ± 0.7 kcal/mol, activation energy 23.4 ± 0.7 kcal/mol

C=[C:3]=[CH:4]N.C[C:1]#C/C=[CH:2]/N → C=[C:3]1[C@@H:2](N)C=C=[C:1](C)[C@H:4]1N ([4+2] cycloaddition): formed C1–C4, C2–C3; ΔE -21.6 ± 0.7 kcal/mol, activation energy 29.2 ± 0.7 kcal/mol

CC#C/[CH:1]=[CH:2]/N.N[CH:4]=C=[CH2:3] → CC#C[CH:1]([CH2:2]N)[CH2:3]C#[C:4]N (addition): broken C4–H5; formed C1–C3, C2–H5; ΔE -15.6 ± 0.7 kcal/mol, activation energy 36.5 ± 0.8 kcal/mol